Calculated relative energies of isomers, kcal/mol (gas phase, no zero-point energy; best shapes found; from a machine-learned potential, ±0.5 kcal/mol)

| isomer | energy |
|---|---|
| CC1CCSCC1 | 0.0 |
| CC1(C)CCSC1 | 0.4 |
| C=C(C)CCSC | 21.1 |

| isomer | energy |
|---|---|
| CS[C@H]1OCOC(=O)[C@]1(S)Cl | 0.0 |
| CS[C@@H](OC=O)[C@@](S)(Cl)C=O | 3.4 |
| CS[C@H]1OCO[C@@]2(O)S[C@@]12Cl | 14.5 |
| CS[C@@H](OCO)[C@]1(Cl)SC1=O | 24.4 |

| isomer | energy |
|---|---|
| CC/[N+]([O-])=C\C(N)SC(C)=O | 0.0 |
| CCN(O)/C(=C\N)OC(C)=S | 13.8 |
| CC[N+]1([O-])SC(C)O/C1=C/N | 36.1 |

| isomer | energy |
|---|---|
| COC(=O)CNS | 0.0 |
| COC1CNSO1 | 21.2 |
| COC1(O)CNS1 | 23.3 |
| CO/C(O)=C\NS | 27.0 |